[1,2] hydrogen shift, calculated barrier and reaction energy (gas phase, no zero-point energy; closed-shell steps only; ±2 kJ/mol)

(barrier, reaction energy; kJ/mol)
C=CC1=NN(C)C1>>C=CC1[CH-][N+](C)=N1  217  116
C=CCC(O)(F)N(C)/C=N/O>>C=CCC(O)(F)N(C)/C=[NH+]/[O-]  245  74
N/N=C\C1CC1>>NN[C]C1CC1  324  154
N/N=C\c1ccc(F)cc1>>NN[C]c1ccc(F)cc1  330  164
C[Si@H](ON)[C@@](C)(F)Cl>>C[Si-]([OH+]N)C(C)(F)Cl  337  228
NC[C@H]1CN=CC[C@H]1O>>NC[C@H]1CN[C]C[C@H]1O  349  151